Calculated reactions (gas phase, no zero-point energy; from a machine-learned potential)

Start: C#CC(O)(O)CCC(=O)O

| product | barrier (eV) | kind |
|---|---|---|
| C#CC(=O)CCC(=O)O.O | 1.91 ± 0.02 | loss of water |
| C#CC1(O)CCC(=O)O1.O | 1.97 ± 0.02 | loss of water |
| C#C.O=C(O)CCC(=O)O | 2.60 ± 0.02 | loss of acetylene |
| O=C1CCC(O)(O)/C1=C/O | 2.92 ± 0.02 |  |

Start: C=CCCC(O)(O)OC(F)(F)F

| product | barrier (eV) | kind |
|---|---|---|
| C=CCCC(=O)O.OC(F)(F)F | 0.96 ± 0.04 |  |
| C=CCCC(=O)OC(F)(F)F.O | 1.85 ± 0.04 | loss of water |
| C[C@@H]1CC[C@@](O)(OC(F)(F)F)O1 | 2.26 ± 0.04 |  |
| C[C@@H]1CC[C@](O)(OC(F)(F)F)O1 | 2.38 ± 0.04 |  |
| OC1(OC(F)(F)F)CCCCO1 | 2.90 ± 0.04 |  |
| C=CC/C=C(\O)OC(F)(F)F.O | 3.32 ± 0.04 | loss of water |

Start: OC(O)(CC(F)(F)F)C(F)F

| product | barrier (eV) | kind |
|---|---|---|
| O.O=C(CC(F)(F)F)C(F)F | 2.15 ± 0.03 | loss of water |
| F.O[C@@]1(CC(F)(F)F)O[C@H]1F | 2.93 ± 0.03 | loss of hydrogen fluoride |
| O.O/C(=C/C(F)(F)F)C(F)F | 3.04 ± 0.03 | loss of water |
| F.OC(O)(C=C(F)F)C(F)F | 3.23 ± 0.03 | loss of hydrogen fluoride |
| F.O=C(O)C(F)CC(F)(F)F | 3.26 ± 0.03 | loss of hydrogen fluoride |
| FCF.O=C(O)CC(F)(F)F | 3.57 ± 0.03 |  |
| CC(F)(F)F.O=C(O)C(F)F | 3.85 ± 0.03 |  |
| O.OC(CC(F)(F)F)=C(F)F | 3.97 ± 0.03 | loss of water |

Start: C#CCC(O)(O)CC(N)=O

| product | barrier (eV) | kind |
|---|---|---|
| C#CCC(=O)CC(N)=O.O | 1.94 ± 0.03 | loss of water |
| C#CC[C@@]1(O)C[C@](N)(O)O1 | 1.99 ± 0.03 |  |
| C#CCC(O)(O)/C=C(/N)O | 3.16 ± 0.03 | [1,3] hydrogen shift |
| C#CC.NC(=O)CC(=O)O | 3.22 ± 0.03 |  |